Loss of methanol, calculated (gas phase, no zero-point energy; closed-shell steps only)

(barrier; kcal/mol)
COC1(C)COCC(=S)C1>>CC1=CC(=S)COC1.CO  58.8 ± 0.7
COC1=C=CCC(=O)C1>>CO.O=C1C=C=C=CC1  73.6 ± 0.4
CCCC(Cl)(OC)C(C)(C)Br>>CC/C=C(/Cl)C(C)(C)Br.CO  73.4 ± 0.8
CO/C(C)=C(/C)OC1CC1>>C=C=C(C)OC1CC1.CO  77.5 ± 0.4
COC(C)(Cl)CSO>>C/C(Cl)=C\SO.CO  66.1 ± 0.6
CO[C@@](S)(SC)[C@H](C)O>>CO.CSC(=S)C(C)O  42.7 ± 0.6
CO[C@@H](C)[C@](O)(Cl)SC>>C=CC(O)(Cl)SC.CO  70.5 ± 0.6
CO/C(N)=C1\CO1>>CO.N=C=C1CO1  64.5 ± 0.5
COC(N)/C(C)=C\C1=CC1>>C/C(C=N)=C/C1=CC1.CO  51.6 ± 0.7
CC[SiH2]C(O)(CBr)OC>>CC[SiH2]C(=O)CBr.CO  47.9 ± 0.6
CC(Cl)OC(O)(O)CO>>CC(Cl)OC(=O)O.CO  86.0 ± 0.7
COC(C)(OC)C(O)=S>>C=C(OC)C(O)=S.CO  68.9 ± 0.7